Lowest calculated barriers found (electronic energies, gas phase; products apart; closed-shell steps only; ±0.6 kcal/mol)

{"reactant": "CP(C)[SiH2]C[N+](=O)[O-]", "reactions_kcal_mol": [{"product": "C=[N+]([O-])O[SiH2]P(C)C", "reaction_energy": -8, "barrier": 29, "type": "[1,3] shift of a group"}, {"product": "CP12(C)ON(C[SiH2]1)O2", "reaction_energy": 6, "barrier": 32}, {"product": "CP(C)[SiH2]/C=[N+](/[O-])O", "reaction_energy": 11, "barrier": 60, "type": "[1,3] hydrogen shift"}, {"product": "CP(C)[SiH2]CON=O", "reaction_energy": 6, "barrier": 67, "type": "[1,2] shift of a group"}]}

{"reactant": "C=C(C)[SiH2]Cc1ccc(F)cc1", "reactions_kcal_mol": [{"product": "C=C1C[C@H]2C=C(F)C=C[C@@H]2C[SiH2]1", "reaction_energy": 18, "barrier": 65}, {"product": "C=C(C)[Si@H]1C[C@@]12C=C[C@H](F)C=C2", "reaction_energy": 42, "barrier": 66}]}

{"reactant": "CC(=O)N[SiH2]CCCO", "reactions_kcal_mol": [{"product": "CC(=N)O[SiH2]CCCO", "reaction_energy": 5, "barrier": 18, "type": "[1,3] shift of a group"}, {"product": "C=C(O)N[SiH2]CCCO", "reaction_energy": 26, "barrier": 70, "type": "[1,3] hydrogen shift"}, {"product": "C=CC[SiH2]NC(C)=O.O", "reaction_energy": 11, "barrier": 73, "type": "loss of water"}, {"product": "C.O=C=N[SiH2]CCCO", "reaction_energy": 7, "barrier": 87, "type": "loss of methane"}]}

{"reactant": "N#C[SiH2]CC(=O)O", "reactions_kcal_mol": [{"product": "C=C(O)O[SiH2]C#N", "reaction_energy": 5, "barrier": 32, "type": "[1,3] shift of a group"}, {"product": "C=C=O.N#C[SiH2]O", "reaction_energy": 14, "barrier": 38, "type": "loss of ketene"}, {"product": "N=C1OC(=O)C[SiH2]1", "reaction_energy": 17, "barrier": 63}, {"product": "N#C[SiH2]C=C(O)O", "reaction_energy": 20, "barrier": 64, "type": "[1,3] hydrogen shift"}, {"product": "N#C[SiH2]C=C=O.O", "reaction_energy": 28, "barrier": 73, "type": "loss of water"}]}

{"reactant": "Cc1ccc([SiH2]CS(C)=O)cc1", "reactions_kcal_mol": [{"product": "Cc1ccc([SiH2][CH-][S+](C)O)cc1", "reaction_energy": 22, "barrier": 48, "type": "[1,3] hydrogen shift"}, {"product": "[CH2-][S+](O)C[SiH2]c1ccc(C)cc1", "reaction_energy": 29, "barrier": 51, "type": "[1,3] hydrogen shift"}, {"product": "C=C1C=CC([SiH2]CS(C)=O)C=C1", "reaction_energy": 28, "barrier": 99, "type": "[1,5] hydrogen shift"}]}

{"reactant": "CN(C)C[SiH2]S(C)(=O)=O", "reactions_kcal_mol": [{"product": "CN(C)C[SiH]=S(C)(=O)O", "reaction_energy": 34, "barrier": 51, "type": "[1,3] hydrogen shift"}, {"product": "C=S(=O)(O)[SiH2]CN(C)C", "reaction_energy": 45, "barrier": 59, "type": "[1,3] hydrogen shift"}, {"product": "CN(C)[SiH](C)S(C)(=O)=O", "reaction_energy": -34, "barrier": 69}]}